Substituent effects on [R]C1CO1 with methoxide, computed (gas phase, electronic energies; relative to the pair in contact; lowest routes found; machine-learned potential)

R = allyl: C=CCC1CO1.C[O-] → C=CC/C=C/[O-].CO

barrier, kcal/mol
CC(C)(C)C1CO1.C[O-] → CC(C)(C)/C=C/[O-].CO: 43.4 ± 0.4
C1O[C@@H]1[C@@H]1CO1.C[O-] → CO.[O-]/C=C/C1CO1: 42.0 ± 2.0
C=CCC1CO1.C[O-] → C=CC/C=C/[O-].CO: 45.5 ± 2.0
C1CC1C1CO1.C[O-] → CO.[O-]/C=C/C1CC1: 40.7 ± 0.3
C[O-].NCC1CO1 → CO.NC/C=C/[O-]: 45.3 ± 2.1